Calculated relative energies of isomers, kJ/mol (electronic energies, gas phase; best shapes found; machine-learned potential, ±2 kJ/mol)

CCC/C=C(\C)C(O)C=O < C=C1[C@@H](CCC)OC[C@H]1O < CCCC[C@]1(C)O[C@H]1C=O
0, 15, 39

CNC(=O)/C=C/Br < CN1C(=O)CC1Br < CNC(Br)C=C=O
0, 2, 71

C=C=NNC(=O)[SiH3] < C=C=N/N=C(/O)[SiH3] < C=[C-][N+]1=NC(O)[SiH2]1
0, 20, 150

NC1=NCNC1=S < N=C1NCNC1=S < NC1=NCN=C1S < Nc1[nH]c[nH+]c1[S-] < NC1=[NH+]CN=C1[S-] < NC1=NC=[NH+]C1[S-] < N=C=NCNC=S < C=NC(=N)C(=N)S < C=[N+]=C(N)C(=N)[S-] < NC1=C([S-])[NH2+]C=N1
0, 41, 50, 69, 73, 95, 123, 155, 175, 203

CO/C(F)=C\N=C=O < CO[C@]1(F)[C@H]2C(=O)N21 < COC1(F)NC1=C=O
0, 169, 200

COC1CCC=C1F < C=C(C)/C(F)=C/OC < C=C=C(F)C(C)OC
0, 52, 126